Calculated relative energies of isomers, kJ/mol (gas phase, electronic energies; best shapes found; from a machine-learned potential, ±2 kJ/mol)

FCC1=CC/C1=C/Br  0
C=CC(=C=CBr)CF  20
FCC1=CC=C1CBr  130

---

CNO[C@]1(O)NO[C@H](O)[C@H]1P  0
CNO[C@](O)(NO)[C@H](P)C=O  19
CNOC(O)(NO)/C(P)=C/O  56

---

[BH3-]O/C(C)=[NH+]\c1ccc(F)cc1  0
[BH3-]/[O+]=C(C)/N=C1\C=CC(F)=CC1  146
[BH3-][O+]1C(C)=N[C@H]2C=CC(F)=C[C@H]21  164

---

CSCP1CC1C  0
CCC/P=C/SC  13
C=PC(C)CSC  23
C=CCPCSC  23